Isomers, calculated energies in kcal/mol (gas phase, electronic energies; best shapes found; ±0.6 kcal/mol)

isomer,energy
Cc1ccc(CN)o1,0.0
CC(=O)CC#CCN,31.0
C/C(O)=C/C#CCN,33.1
CC(=O)C/C=C1\CN1,39.1
CC1C=C=C(CN)O1,66.8
C/C([O-])=C\C#CC[NH3+],76.5